Computed reactions, easiest found (gas phase, no zero-point energy; products apart)

C=C(CC)/C(=C\C)C(=O)Br

| product | barrier (kcal/mol) | reaction energy (kcal/mol) | kind |
|---|---|---|---|
| C=C/C(C(=O)Br)=C(\C)CC | 41.6 ± 0.7 | 1.6 ± 0.7 | [1,5] hydrogen shift |
| C=C(CC)C1=C(Br)OC1C | 54.5 ± 0.7 | 28.0 ± 0.7 | ring closure (ring of 4) |
| C=C.C=C=C(CC)C(=O)Br | 65.2 ± 0.7 | 39.2 ± 0.7 | loss of ethylene |
| CC/C(C(=O)Br)=C1/CC1C | 69.3 ± 2.1 | 14.7 ± 0.7 |  |
| C=C/C(C(=C)CC)=C(\O)Br | 70.2 ± 0.7 | 19.0 ± 0.7 | [1,5] hydrogen shift |
| C=C1CCC(C)/C1=C(\O)Br | 86.5 ± 0.8 | 3.2 ± 0.7 |  |